Substituent effects on [R]C#C with methanethiolate (addition), computed (electronic energies, gas phase; relative to the pair in contact; lowest routes found; from a machine-learned potential, ±0.5 kcal/mol)

R = methylthio: C#CSC.C[S-] → [CH-]=C(SC)SC

| R | barrier (kcal/mol) | reaction energy (kcal/mol) |
|---|---|---|
| chloro | 1 | -13 |
| difluoromethyl | 9 | +1 |
| phenoxy | 10 | -5 |
| 2-thienyl | 12 | +5 |
| methylthio | 13 | +6 |
| 2-oxopropyl | 19 | +13 |